Isomers by computed energy, kcal/mol (electronic energies, gas phase; best shapes found; machine-learned potential, ±0.6 kcal/mol)

C=C(F)/N=C/F < FC1(F)CC=N1 < FC1=NC(F)C1 < FC1=CC(F)N1
0.0, 3.5, 4.7, 18.4

CC1=CC(=O)C(F)S1 < Cc1cc(O)c(F)s1 < C=C1C=C(O)C(F)S1 < CC1=[S+]C(F)=C([O-])C1 < CC(=S)/C=C1/OC1F < CC1=C=C(O)C(F)S1
0.0, 3.7, 10.3, 38.8, 44.2, 57.4